[R]CC(=O)Cl with methanethiol: calculated barriers for 17 substituents R (electronic energies, gas phase; reactants and products apart; lowest routes found; machine-learned potential, ±0.6 kcal/mol)

R = hydroxymethyl: CS.O=C(Cl)CCO → CSC(=O)CCO.Cl

barrier, reaction energy (kcal/mol)
fluoro: 19.3, -9.2
acetoxy: 22.5, -8.0
tert-butyl: 19.5, -7.4
cyclobutyl: 21.1, -7.0
dihydroxyboryl: 26.4, -2.1
methoxymethyl: 21.0, -7.8
methoxy: 24.0, -7.8
chloro: 17.8, -9.2
methylsulfonyl: 27.0, -11.0
mercapto: 24.4, -8.6
trimethylsilyl: 19.7, -7.2
amino: 17.2, -6.8
hydroxymethyl: 20.8, -8.1
H: 24.2, -7.3
methyl: 19.1, -6.8
trifluoromethyl: 27.3, -8.9
cyano: 19.0, -10.0